Computed reactions and their energies (gas phase, no zero-point energy; products apart, ions in contact; machine-learned potential, ±0.6 kcal/mol)

{
 "reactant": "CN(C)C(Cl)CCC#N",
 "reactions_kcal_mol": [
  {
   "product": "CN(C)/C=C/CC#N.Cl",
   "reaction_energy": 20.3,
   "type": "loss of hydrogen chloride"
  },
  {
   "product": "C[NH+](C)/C=C\\CC#N.[Cl-]",
   "reaction_energy": 31.8,
   "type": "loss of chloride"
  },
  {
   "product": "C/N=C/CCC#N.CCl",
   "reaction_energy": 17.4,
   "type": "loss of chloromethane"
  },
  {
   "product": "C=C(Cl)N(C)C.C=C=N",
   "reaction_energy": 53.4
  },
  {
   "product": "CN(C)C1(Cl)CC[C]N1",
   "reaction_energy": 39.3
  },
  {
   "product": "CN(C)C(Cl)CC=C=N",
   "reaction_energy": 27.9
  }
 ]
}